Isomers, calculated energies in kcal/mol (gas phase, no zero-point energy; best shapes found)

isomer,energy
C=C(C)C(=S)C(S)/N=C/C,0.0
C=CCC(=S)C(S)/N=C/C,3.7 ± 0.7
C=C1C[C@@]1(S)[C@@H](S)/N=C/C,21.4 ± 0.7

---

isomer,energy
CC1=C[C@@H](C)[C@H](O)S1,0.0
CC(=S)CC(C)C=O,9.1 ± 0.6
C/C(S)=C/C(C)C=O,11.5 ± 0.6
CC(=S)/C=C\C(C)O,19.3 ± 0.6

---

isomer,energy
C/N=C/SN,0.0
NSC1CN1,15.6 ± 0.3
N=CC[NH2+][S-],15.6 ± 0.4
N=[S+][CH-]CN,23.0 ± 0.4

---

isomer,energy
C=C/C(C#N)=N/C(C)=N,0.0
C=C/C(C#N)=N\C(C)=N,1.3 ± 0.6
C=CC1(C#N)N=C(C)N1,13.3 ± 0.6
CC1=NC2(C#N)CCN12,21.7 ± 0.6

---

isomer,energy
C=CC(CO)(NO)C(Cl)=C=O,0.0
OC/C(NO)=C(\Cl)C1=CCO1,11.3 ± 0.8
ON[C@]12CO[C@@]1(Cl)[C@@H]1OC[C@@H]12,20.1 ± 0.8
OC[C@@]1(NO)C(Cl)=C2OC[C@@H]21,46.2 ± 0.8

---

isomer,energy
O=C(S)C(Cl)=C=CCl,0.0
OC(=S)C(Cl)=C=CCl,2.7 ± 0.6
O/C(S)=C(/Cl)C#CCl,16.7 ± 0.6